Isomers, calculated energies in kJ/mol (gas phase, no zero-point energy; best shapes found)

C#CC(O)/C=C/ON=O  0
C#CC(O)/C=C/[N+](=O)[O-]  2 ± 3
[O-][N+]1=C[C@@H]2C(=CO1)[C@@H]2O  76 ± 3
[O-][N+]1=C[C@@H]2C(=CO1)[C@H]2O  77 ± 3
C#CC(O)C=C=[N+]([O-])O  167 ± 3

C=C=C/C=C(/O)CCl  0
C#C/C=C/C(O)CCl  16 ± 2
C=C=C[C@@H]1[C@H](O)[C@H]1Cl  67 ± 2
C=C=C[C@@H]1O[C@H]1CCl  69 ± 2
C#CC[C@@H]1O[C@H]1CCl  74 ± 2

O=C(O)C/C=C\CO  0
O=C(O)CCC1CO1  31 ± 1
OC/C=C\C=C(O)O  84 ± 1

CC1(O)OCN=CC1=S  0
C=NC(O)C(=S)C(C)=O  34 ± 3
C=C1OCNC(O)C1=S  38 ± 3

O=CC(/C=C/O)CF  0
O=CC(O)/C=C/CF  2 ± 2
O/C=C(O)\C=C\CF  30 ± 2
O=C[C@@H]1O[C@H]1CCF  48 ± 2
O[C@@H]1O[C@H]1/C=C/CF  69 ± 2

C/C=C(/N)CC(N)=C=S  0
C=C(N)C(C)SC#CN  42 ± 3
C=C([NH-])C(C)[S+]=C=CN  233 ± 9

C=C(C)/N=C(/F)C(C)S  0
CC(C)=N/C(F)=C(/C)S  1 ± 3
CC1(C)N=C(F)C1(C)S  15 ± 3

O=C1CC=NC1Cl  0
OC1=CC=NC1Cl  20 ± 2
OC1=C(Cl)N=CC1  23 ± 2
C=C/N=C\C(=O)Cl  56 ± 2
[C-]#[N+]C(Cl)C(C)=O  82 ± 2

C=CC(O)NC(C)=O  0
CC1=NC(O)CCO1  7 ± 2
CC(=O)N[C@@H]1O[C@H]1C  48 ± 2
C=CC(O)/N=C(\C)O  64 ± 2
C=C1NC(O)CCO1  69 ± 2
CC(=O)N1[C@H](C)[C@@H]1O  73 ± 2
CC(=N)OC/C=C/O  78 ± 2
C/C(O)=N/[C@@H]1O[C@@H]1C  79 ± 2
C=CC(O)NC(=C)O  111 ± 2

C[C@@H]1CCC[C@@H]1SC#N  0
CC(C)/C=C/CN=C=S  52 ± 3
C=CC(SC#N)C(C)C  67 ± 3